Calculated reactions, lowest barriers found (gas phase, no zero-point energy; products apart; closed-shell steps only; machine-learned potential)

product, reaction energy, barrier (kcal/mol)

**C[C@@]12CS[C@@H]1CS2**
C=CSCC(C)=S	3.1 ± 0.5	59.9 ± 0.5
**S[C@@H]1CC[C@H]1c1ccncc1**
S=CCC/C=C1\C=CN=CC1	27.1 ± 0.8	49.2 ± 0.8
[SH+]=CCCC=C1C=C[N-]C=C1	43.0 ± 2.1	51.3 ± 2.1
S=CCC/C=C1/C=CN=CC1	26.5 ± 0.8	67.0 ± 2.2
CCC(C=S)c1ccncc1	-3.0 ± 0.8	67.8 ± 0.8
C1=NC[C@@H]2S[C@@H]3CC[C@H]3C2=C1	35.0 ± 0.8	99.1 ± 0.9
**CC1=C(F)C(F)(S)N(CF)N1**
Cc1[nH]n(CF)c(=S)c1F.F	-12.2 ± 0.8	22.1 ± 0.8
Cc1nn(CF)c(S)c1F.F	-20.5 ± 0.8	34.2 ± 0.8
CC1=C(F)C(F)([S-])[NH+](CF)N1	23.2 ± 0.8	35.2 ± 0.8
Cc1nn(CF)c(F)c1F.S	-4.8 ± 0.8	36.0 ± 0.9
C[C@@H]1NN(CF)[C@@]2(F)S[C@@]12F	3.4 ± 0.8	65.0 ± 0.8
CC(=N)/C(F)=C(/F)N(S)CF	0.2 ± 0.8	68.5 ± 2.2
**PNCC=S**
SC1CNP1	-4.0 ± 0.4	36.6 ± 2.0
PNC1CS1	-5.0 ± 0.3	41.1 ± 0.3
P=NCCS	1.0 ± 0.3	53.1 ± 0.4
PN/C=C/S	-4.1 ± 0.4	56.5 ± 0.3
[PH2]#[N+]CC[S-]	47.9 ± 2.0	63.6 ± 2.0
**CN(C)[C@@H]1CC[C@H]1[SiH3]**
CC/C([SiH3])=C/N(C)C	-5.7 ± 0.6	70.3 ± 0.6
C=C.CN(C)/C=C/[SiH3]	14.8 ± 0.6	75.2 ± 0.6
CN(C)C1C=CC1.[SiH4]	35.3 ± 0.6	83.3 ± 0.6
**CC(=O)C[C@@H]1CC[C@H]1NC(C)=O**
CC(=O)CCCC/C=N/C(C)=O	5.2 ± 0.8	86.9 ± 0.8
CC(=O)CC1=CCC1.CC(N)=O	27.0 ± 0.8	90.1 ± 0.8
**CCCC1(CO)CCC1**
C=C.C=C(CO)CCC	22.3 ± 0.4	68.0 ± 2.0
CCCC(C=O)CCC	-14.6 ± 0.4	78.7 ± 0.4
CCC=C1CCC1.CO	27.1 ± 0.4	90.3 ± 2.0
**CP(C)[C@@H]1CC[C@H]1CCl**
C=C1CCC1P(C)C.Cl	18.6 ± 0.6	60.9 ± 0.6
CP(C)[C@@H]1CC[C@@H](Cl)C1	-18.2 ± 0.6	61.9 ± 0.6
CP1(C)=CCCC1CCl	11.4 ± 0.6	62.1 ± 2.1
C=C.CP(C)/C=C/CCl	23.5 ± 0.6	67.6 ± 2.1